Calculated start, saddle point and product (gas phase, no zero-point energy; from a machine-learned potential, ±0.6 kcal/mol)

CNC/N=C/CC1=CC1 → CN/C=N\C1CC12CC2

Start (Å)
C 2.24 -0.04 -1.33
N 1.08 -0.11 -2.20
C 0.21 1.04 -2.09
N -0.79 1.00 -1.04
C -0.94 -0.08 -0.40
C -1.97 -0.19 0.70
C -1.31 -0.55 1.98
C -1.10 -1.36 2.97
C -0.29 -0.09 2.98
H 2.85 0.86 -1.49
H 2.87 -0.92 -1.48
H 1.91 -0.03 -0.29
H 1.36 -0.24 -3.16
H 0.78 1.97 -1.92
H -0.33 1.17 -3.03
H -0.34 -0.97 -0.61
H -2.70 -0.96 0.44
H -2.48 0.76 0.79
H -1.31 -2.28 3.48
H 0.76 -0.13 2.72
H -0.55 0.70 3.68

Saddle point (Å), 51.1 kcal/mol above the start
C 2.49 -0.82 -1.16
N 1.08 -0.61 -1.45
C 0.58 0.60 -0.85
N -0.75 0.88 -0.86
C -1.49 -0.18 -0.63
C -2.59 -0.17 0.36
C -1.45 -0.06 1.33
C -0.12 -0.27 1.61
C -0.74 1.06 2.00
H 3.12 0.04 -1.41
H 2.85 -1.68 -1.71
H 2.61 -1.02 -0.10
H 0.94 -0.56 -2.45
H 0.58 0.19 0.49
H 1.23 1.48 -0.97
H -1.07 -1.17 -0.81
H -3.17 -1.09 0.39
H -3.21 0.72 0.40
H 0.47 -1.02 2.11
H -0.40 1.91 1.41
H -1.04 1.28 3.01

Product (Å), -19.2 kcal/mol from the start
C 1.46 0.34 -3.41
N 0.70 0.19 -2.19
C 0.78 1.12 -1.19
N 0.43 1.00 0.03
C -0.06 -0.29 0.43
C -1.57 -0.51 0.48
C -0.76 -0.40 1.71
C -0.58 -1.12 2.99
C -0.78 0.39 2.95
H 1.39 1.37 -3.75
H 1.04 -0.29 -4.19
H 2.52 0.08 -3.29
H 0.44 -0.75 -1.92
H 0.41 -1.49 3.23
H 1.18 2.07 -1.53
H 0.54 -1.15 0.13
H -1.95 -1.48 0.19
H -2.18 0.34 0.20
H -1.40 -1.72 3.36
H 0.07 1.02 3.16
H -1.73 0.77 3.31

Changing bonds at start, saddle and product (Å; atoms numbered as listed): C3-H14 1.10, 1.41, 5.15; C5-C7 2.45, 1.97, 1.47; C8-H14 6.21, 1.40, 1.08


CCC1(C=O)CNCO1 → C=NCC(O)(C=O)CC

Start (Å)
C -1.30 0.91 1.42
C -1.32 0.72 -0.09
C -0.14 -0.09 -0.61
C -0.32 -0.25 -2.11
O 0.18 0.46 -2.94
C 1.26 0.49 -0.26
N 1.82 -0.46 0.70
C 1.19 -1.70 0.32
O -0.16 -1.38 -0.02
H -1.29 -0.05 1.93
H -2.18 1.46 1.74
H -0.43 1.48 1.74
H -1.32 1.69 -0.60
H -2.24 0.21 -0.38
H -0.99 -1.09 -2.39
H 1.88 0.52 -1.16
H 1.21 1.49 0.16
H 1.49 -0.22 1.63
H 1.70 -2.10 -0.56
H 1.18 -2.43 1.12

Saddle point (Å), 51.4 kcal/mol above the start
C -1.58 1.00 1.47
C -1.51 0.82 -0.04
C -0.42 -0.19 -0.43
C -0.51 -0.65 -1.87
O 0.42 -0.69 -2.65
C 1.00 0.51 -0.23
N 1.76 -0.47 0.52
C 2.42 -1.41 -0.01
O -0.49 -1.37 0.23
H -1.70 0.02 1.93
H -2.42 1.64 1.75
H -0.68 1.46 1.87
H -1.35 1.78 -0.55
H -2.46 0.42 -0.40
H -1.48 -1.12 -2.10
H 1.49 0.66 -1.19
H 0.95 1.43 0.35
H 1.43 -0.61 1.47
H 2.62 -1.37 -1.07
H 2.76 -2.23 0.60

Product (Å), 5.7 kcal/mol from the start
C -1.54 1.58 1.20
C -1.43 0.83 -0.12
C -0.44 -0.33 -0.10
C -0.58 -1.05 -1.43
O 0.07 -0.80 -2.42
C 1.00 0.14 0.09
N 1.83 -1.04 0.28
C 2.85 -1.17 -0.46
O -0.81 -1.21 0.94
H -1.79 0.90 2.01
H -2.32 2.34 1.13
H -0.61 2.09 1.45
H -1.15 1.50 -0.93
H -2.41 0.42 -0.38
H -1.36 -1.83 -1.43
H 1.32 0.74 -0.77
H 1.06 0.73 1.00
H -0.03 -1.73 1.14
H 3.13 -0.42 -1.21
H 3.48 -2.04 -0.35

Changing bonds at start, saddle and product (Å; atoms numbered as listed): N7-H18 1.01, 1.01, 2.16; C8-O9 1.43, 2.93, 3.93; O9-H18 2.61, 2.41, 0.97


C[C@@H]1NC=NO[C@@H]1N → CC(C=N)N/C=N\O

Start (Å)
C -0.70 0.66 1.32
C -0.36 -0.52 0.44
N 0.95 -1.08 0.72
C 2.04 -0.54 0.08
N 2.05 0.30 -0.88
O 0.76 0.77 -1.27
C -0.31 -0.16 -1.04
N -1.53 0.42 -1.49
H -0.62 0.38 2.37
H -1.72 1.01 1.14
H -0.00 1.48 1.13
H -1.10 -1.31 0.56
H 1.11 -1.50 1.61
H 3.01 -0.89 0.40
H -0.11 -1.07 -1.62
H -1.66 1.33 -1.07
H -1.50 0.56 -2.49

Saddle point (Å), 55.7 kcal/mol above the start
C -0.77 0.48 1.30
C -0.41 -0.67 0.38
N 0.99 -1.09 0.50
C 1.98 -0.15 0.27
N 1.95 0.78 -0.62
O 0.79 0.65 -1.41
C -0.70 -0.38 -1.07
N -1.46 0.67 -1.40
H -0.60 0.18 2.34
H -1.81 0.76 1.18
H -0.16 1.35 1.09
H -1.01 -1.55 0.64
H 1.17 -1.65 1.31
H 2.88 -0.22 0.86
H -0.56 -1.23 -1.74
H -0.25 1.28 -1.35
H -1.74 0.62 -2.37

Product (Å), 15.8 kcal/mol from the start
C -0.84 0.57 1.22
C -0.51 -0.65 0.37
N 0.90 -1.05 0.44
C 1.98 -0.20 0.36
N 2.18 0.84 -0.36
O 1.05 1.12 -1.17
C -1.01 -0.54 -1.05
N -2.12 0.03 -1.30
H -0.58 0.39 2.26
H -1.91 0.78 1.14
H -0.29 1.43 0.86
H -1.05 -1.51 0.79
H 1.06 -1.76 1.13
H 2.84 -0.48 0.95
H -0.39 -1.03 -1.80
H 1.33 1.92 -1.63
H -2.33 -0.03 -2.29

Changing bonds at start, saddle and product (Å; atoms numbered as listed): O6-C7 1.43, 1.84, 2.65; N8-H16 1.01, 1.36, 3.94; O6-H16 2.49, 1.22, 0.96